Computed reactions and their energies (gas phase, no zero-point energy; reactants and products apart; closed-shell steps only)

From C=C1OSC1=C.OCC12[CH-][S+]1O2
- OC[C@]12C[C-]3[S+]4OC34C[C@H]1SO2: reaction energy -43.0 ± 0.8 kcal/mol
- OC[C@]12CC34O[S+]3[C-]4C[C@H]1SO2: reaction energy -43.3 ± 0.9 kcal/mol
- OC[C@]12C[C@]34O[S+]3[C-]4C[C@H]1SO2: reaction energy -43.6 ± 0.9 kcal/mol
- C=C1SO[C@]1(C)[C@H]1SO/C1=C/O: reaction energy -23.3 ± 0.8 kcal/mol


From C=C(C)CC#N.CN(C)C
- CN(C)CC(C)(C)CC#N: reaction energy -25.3 ± 0.7 kcal/mol
- C=C(C)CC(=N)CN(C)C: reaction energy -8.3 ± 0.7 kcal/mol


From C=CC[C@H]1O[C@H]1C
- C=CCC(C)C=O: reaction energy -19.6 ± 0.3 kcal/mol
- C=C/C=C/C(C)O: reaction energy -14.9 ± 0.3 kcal/mol
- C=CCO/C=C\C: reaction energy -1.4 ± 0.3 kcal/mol
- C=CCC(O)C=C: reaction energy -9.1 ± 0.3 kcal/mol
- C=C/C=C\C(C)O: reaction energy -13.3 ± 0.3 kcal/mol
- C=CCC(=O)CC: reaction energy -25.2 ± 0.3 kcal/mol
- C=CCCC(C)=O: reaction energy -25.9 ± 0.3 kcal/mol
- C=C1C[C@@H]1[C@H](C)O: reaction energy 4.4 ± 0.3 kcal/mol


From C=C=C(Br)C(OC)C(C)(C)N
- C=C/C(Br)=C\C(C)(C)N.C=O: reaction energy -1.9 ± 0.8 kcal/mol
- C=C/C(Br)=C\OC.CC(C)=N: reaction energy 1.6 ± 0.8 kcal/mol
- C=[C-]/C(Br)=C(\OC)C(C)(C)[NH3+]: reaction energy 60.1 ± 0.8 kcal/mol
- C.C=C=C(Br)C(OC)C(C)=N: reaction energy 15.5 ± 0.8 kcal/mol